Isomers by computed energy, eV (gas phase, no zero-point energy; best shapes found; ±0.03 eV)

isomer,energy
CCCN1CCC(N)C1=O,0.00
C=CC(N)C(=O)NCCC,0.70
C=CC(N)/C(O)=N\CCC,1.41

isomer,energy
C/C(C=N)=C\C(C)C,0.00
C/N=C/C=C\C(C)C,0.35
CNC=C=CC(C)C,1.16